Computed barriers and reaction energies (electronic energies, gas phase; products apart; machine-learned potential)

NO[C:1](NCC(=O)CCl)([OH:2])[F:3]>>NO[C:1](NCC(=O)CCl)=[O:2].[FH:3]
broken C1–F3, O2–H4; formed F3–H4
barrier 24.7 ± 0.8 kcal/mol   energy change -6.5 ± 0.8 kcal/mol

N[O:1][C:2](F)(NCC(=O)CCl)[OH:3]>>N[OH:1].O=C(CCl)CN[C:2](F)=[O:3]
broken O1–C2, O3–H4; formed O1–H4
barrier 39.6 ± 0.8 kcal/mol   energy change -0.1 ± 0.8 kcal/mol

NO[C:1](F)([OH:2])[NH:3]CC(=O)CCl>>NO[C:1](F)=[O:2].O=C(CCl)C[NH2:3]
broken C1–N3, O2–H4; formed N3–H4
barrier 43.4 ± 0.8 kcal/mol   energy change +9.3 ± 0.8 kcal/mol

NOC(F)(NC[C:2](CCl)=[O:3])[OH:1]>>NO[C@@]1(F)NC[C@@:2](CCl)([OH:3])[O:1]1
broken O1–H4; formed O1–C2, O3–H4
barrier 45.4 ± 0.8 kcal/mol   energy change -4.0 ± 0.8 kcal/mol

NOC(F)(NC[C:2](=O)[CH2:3]Cl)[OH:1]>>Cl[CH3:3].NOC1(F)NC[C:2](=O)[O:1]1
broken O1–H4, C2–C3; formed O1–C2, C3–H4
barrier 76.4 ± 0.8 kcal/mol   energy change +1.9 ± 0.8 kcal/mol

C/C=C/[C:1]#C/C(CC)=N\[CH3:2]>>C/C=C/[CH:1]=C=C(CC)N=[CH2:2]
broken C2–H3; formed C1–H3
barrier 42.1 ± 0.7 kcal/mol   energy change +4.7 ± 0.7 kcal/mol

CC/C(C#C/C=[CH:1]/C)=[N:2]/C>>CCC1=C=C=C[CH:1](C)[N:2]1C
formed C1–N2
barrier 102.8 ± 2.2 kcal/mol   energy change +44.0 ± 0.7 kcal/mol